Calculated reactions, lowest barriers found (gas phase, electronic energies; reactants and products apart; closed-shell steps only; ±4 kJ/mol)

Reactions of NC[C@H]1C(=O)NC(=O)[C@H]1CC(=O)O

| product | barrier (kJ/mol) | reaction energy (kJ/mol) | kind |
|---|---|---|---|
| NC[C@H]1C(=O)N[C@@]2(O)OC(=O)C[C@@H]12 | 178 | +39 |  |
| C=N.O=C(O)CC1C=C(O)NC1=O | 211 | +197 |  |
| NC[C@H]1C(O)=NC(=O)[C@H]1CC(=O)O | 233 | +73 | [1,3] hydrogen shift |
| NC[C@H]1C(=O)N=C(O)[C@H]1CC(=O)O | 236 | +71 | [1,3] hydrogen shift |
| O=C(O)C[C@H]1[C@H]2CN[C@]1(O)NC2=O | 254 | +75 |  |
| NC[C@H]1C(=O)N=C2OC(O)(O)C[C@H]21 | 261 | +131 |  |
| NC[C@H]1C2=NC(=O)[C@H]1CC(O)(O)O2 | 308 | +299 |  |
| C[C@@H]1C(=O)NC(=O)[C@@H]1CN.O=C=O | 351 | -18 | loss of carbon dioxide |
| N=C1OC(=O)[C@H](CN)[C@@H]1CC(=O)O | 380 | +78 | [1,3] shift of a group |

* * *

Reactions of CC#CC(=C=NO)CCl

| product | barrier (kJ/mol) | reaction energy (kJ/mol) | kind |
|---|---|---|---|
| CC#C/C(=C/N=O)CCl | 241 | -18 | [1,3] hydrogen shift |
| C=C=C=C([C]NO)CCl | 265 | +122 | [1,6] hydrogen shift |

* * *

Reactions of CSC(O)(F)C(=S)C(C)=O

| product | barrier (kJ/mol) | reaction energy (kJ/mol) | kind |
|---|---|---|---|
| CSC(=O)C(=S)C(C)=O.F | 154 | -8 | loss of hydrogen fluoride |
| CC(=O)C(=S)C(=O)F.CS | 189 | +28 | loss of methanethiol |
| C=C(O)C(=S)C(O)(F)SC | 293 | +26 | [1,3] hydrogen shift |

* * *

Reactions of C=C(S)C1=NC1.C=C1OCC1F

| product | barrier (kJ/mol) | reaction energy (kJ/mol) | kind |
|---|---|---|---|
| C[C@]1(CC(=S)C2=NC2)OC[C@@H]1F | 99 | -112 | addition |
| C=C(S)C1CN1CC1=C(F)CO1 | 158 | -42 | addition |
| C=C(S)[C@]12CN1C[C@@]21OC[C@@H]1F | 167 | -98 | [2+2] cycloaddition |